Isomers, calculated energies in kJ/mol (gas phase, electronic energies; best shapes found; from a machine-learned potential)

| isomer | energy |
|---|---|
| C=C1C=C(SC)C(C)=C1C | 0 |
| C=C1C(SC)=CC(C)=C1C | 9 ± 9 |
| C=C1C(C)=CC(SC)=C1C | 10 ± 9 |
| CSC1=C=C(C)C(C)=C1C | 274 ± 9 |
| CSC1=C(C)C(C)=C=C1C | 281 ± 9 |

| isomer | energy |
|---|---|
| CC(O)NC(=O)C#CC(F)=S | 0 |
| CC(N)OC(=O)C#CC(F)=S | 16 ± 3 |
| CC1[NH+]=C(O)C(=C=C(F)[S-])O1 | 71 ± 3 |
| C[C@H]1N[C@](O)(C#CC(F)=S)O1 | 117 ± 3 |